Computed reactions and barriers (gas phase, no zero-point energy; reactants and products apart; from a machine-learned potential)

C[NH:3]C.[N-]=[N+:2]=[CH2:1]>>C[NH+:3](C)[CH2-:1].N#[N:2]
broken C1–N2; formed C1–N3
activation energy 24.7 ± 0.4 kcal/mol   ΔE = +1.4 ± 0.4 kcal/mol

C=[N+]=[N-:1].C[NH:2]C>>C=N[NH:1][N:2](C)C
broken N2–H3; formed N1–N2, N1–H3
activation energy 53.6 ± 0.4 kcal/mol   ΔE = -0.3 ± 0.4 kcal/mol

C=[N+]=[N-:1].C[NH:2][CH3:3]>>C=N[N:1]([NH:2]C)[CH3:3]
broken N2–C3; formed N1–N2, N1–C3
activation energy 93.7 ± 2.0 kcal/mol   ΔE = -0.1 ± 0.4 kcal/mol

CC[OH:3].Cc1ccc([CH:1]=[N+]=[N-:2])cc1>>CC[O:3][CH:1](N=[NH:2])c1ccc(C)cc1
broken O3–H4; formed C1–O3, N2–H4
activation energy 45.0 ± 0.9 kcal/mol   ΔE = -5.7 ± 0.9 kcal/mol

Cc1ccc(C=[N+]=[N-:1])cc1.OC[CH3:2]>>Cc1ccc(/C=N/[NH:1][CH2:2]CO)cc1
broken C2–H3; formed N1–C2, N1–H3
activation energy 58.8 ± 0.9 kcal/mol   ΔE = -16.4 ± 0.9 kcal/mol

C[CH2:3]O.Cc1c[cH:2]c(C=[N+]=[N-])c[cH:1]1>>CC1=C[C@H:2]([C@H:3](C)O)C(C=[N+]=[N-])=C[CH2:1]1
broken C3–H4; formed C1–H4, C2–C3
activation energy 73.4 ± 0.9 kcal/mol   ΔE = +6.5 ± 0.9 kcal/mol

Cc1ccc(C=[N+]=[N-:1])cc1.O[CH2:3][CH3:2]>>Cc1ccc(/C=N/[N:1]([CH3:2])[CH2:3]O)cc1
broken C2–C3; formed N1–C2, N1–C3
activation energy 99.4 ± 2.2 kcal/mol   ΔE = -14.9 ± 0.9 kcal/mol

FC(F)(F)OC=[N+]=[N-:1].OC[CH3:2]>>OC[CH2:2][NH:1]/N=C/OC(F)(F)F
broken C2–H3; formed N1–C2, N1–H3
activation energy 49.9 ± 0.8 kcal/mol   ΔE = -27.1 ± 0.8 kcal/mol

CC[OH:3].CN(C=[N+]=[N-:1])[CH3:2]>>CC[OH:3].C[N+](/C=N\[NH-:1])=[CH2:2]
broken C2–H4, O3–H5; formed N1–H5, H4–O3
activation energy 43.1 ± 0.7 kcal/mol   ΔE = +12.9 ± 0.6 kcal/mol

C=[O+:2][O-:3].[N-]=[N+]=CC1CC[CH2:1]1>>C=[O:2].[N-]=[N+]=C[C@@H]1CC[C@H:1]1[OH:3]
broken C1–H4, O2–O3; formed C1–O3, H4–O3
activation energy 21.3 ± 0.7 kcal/mol   ΔE = -92.7 ± 0.7 kcal/mol

C=[O+:2][O-:3].[N-]=[N+]=CC1CC[CH2:1]1>>C=[O:2].[N-]=[N+]=C[C@H]1CC[C@H:1]1[OH:3]
broken C1–H4, O2–O3; formed C1–O3, H4–O3
activation energy 22.8 ± 0.7 kcal/mol   ΔE = -91.7 ± 0.7 kcal/mol

[N-]=[N+]=CC1CC[CH2:1]1.[O+](=[CH2:2])[O-:3]>>[N-]=[N+]=C[C@H]1CC[C@@H:1]1[CH2:2]O[OH:3]
broken C1–H4; formed C1–C2, H4–O3
activation energy 22.9 ± 0.7 kcal/mol   ΔE = -53.7 ± 0.7 kcal/mol

[N-]=[N+]=CC1C[CH2:1]C1.[O+](=[CH2:2])[O-:3]>>[N-]=[N+]=C[C@H]1C[C@H:1]([CH2:2]O[OH:3])C1
broken C1–H4; formed C1–C2, H4–O3
activation energy 28.7 ± 0.7 kcal/mol   ΔE = -52.8 ± 0.7 kcal/mol

[N-]=[N+]=CCc1ccc[cH:1][cH:2]1.[O+](=[CH2:3])[O-:4]>>[N-]=[N+]=CCC1=CC=C[C@@H:1]2[C@H:2]1[O:4]O[CH2:3]2
formed C1–C3, C2–O4
activation energy 5.4 ± 0.9 kcal/mol   ΔE = -33.4 ± 0.9 kcal/mol

[N-]=[N+]=CCc1ccc[cH:1][cH:2]1.[O+](=[CH2:3])[O-:4]>>[N-]=[N+]=CCC1=CC=C[C@H:1]2[C@@H:2]1[CH2:3]O[O:4]2
formed C1–O4, C2–C3
activation energy 6.1 ± 0.9 kcal/mol   ΔE = -33.8 ± 0.9 kcal/mol

[N-]=[N+]=CCc1cc[cH:2][cH:1]c1.[O+](=[CH2:3])[O-:4]>>[N-]=[N+]=CCC1=C[C@H:1]2[C@@H:2](C=C1)[CH2:3]O[O:4]2
formed C1–O4, C2–C3
activation energy 6.1 ± 0.9 kcal/mol   ΔE = -33.3 ± 0.9 kcal/mol

[N-]=[N+]=CCc1cc[cH:2][cH:1]c1.[O+](=[CH2:3])[O-:4]>>[N-]=[N+]=CCC1=C[C@@H:1]2[C@H:2](C=C1)[O:4]O[CH2:3]2
formed C1–C3, C2–O4
activation energy 6.2 ± 0.9 kcal/mol   ΔE = -33.0 ± 0.9 kcal/mol

C=[O+:3][O-:4].[N-]=[N+:2]=[CH:1]Cc1ccccc1>>C=[O:3].N#[N:2].c1ccc(C[CH:1]=[O:4])cc1
broken C1–N2, O3–O4; formed C1–O4
activation energy 19.5 ± 2.2 kcal/mol   ΔE = -148.6 ± 0.9 kcal/mol

CO[C:1](C=[N+]=[N-])=[O:2].[O+](=[CH2:3])[O-:4]>>CO[C:1]1(C=[N+]=[N-])[O:2][CH2:3]O[O:4]1
formed C1–O4, O2–C3
activation energy 1.6 ± 0.7 kcal/mol   ΔE = -31.7 ± 0.7 kcal/mol

COC(=O)C=[N+:1]=[N-:2].[O+](=[CH2:3])[O-:4]>>CO/C([O-])=C/[N+:1]1=[N:2][CH2:3]O[O:4]1
formed N1–O4, N2–C3
activation energy 18.8 ± 2.1 kcal/mol   ΔE = -10.4 ± 0.7 kcal/mol

[N-]=[N+]=CC(=O)O[CH3:1].[O+](=[CH2:2])[O-:3]>>[N-]=[N+]=CC(=O)O[CH2:1][CH2:2]O[OH:3]
broken C1–H4; formed C1–C2, H4–O3
activation energy 23.4 ± 0.7 kcal/mol   ΔE = -53.0 ± 0.7 kcal/mol

C#[N+:2][O-:3].C[S:1]C=[N+]=[N-]>>C#[N:2].C[S:1](C=[N+]=[N-])=[O:3]
broken N2–O3; formed S1–O3
activation energy 45.8 ± 0.6 kcal/mol   ΔE = -34.3 ± 0.6 kcal/mol

CSC=[N+]=[N-].[N+](#[CH:1])[O-:2]>>CSC=[N+]=[N-].[N+](#[C-:1])[OH:2]
broken C1–H3; formed O2–H3
activation energy 51.1 ± 0.6 kcal/mol   ΔE = +14.7 ± 0.6 kcal/mol

C[Si](C)(C)[CH:1]=[N+]=[N-].[O-][N+]#[CH:2]>>C[Si](C)(C)[CH:1]([N+]#N)/[CH:2]=N\[O-]
formed C1–C2
activation energy 13.4 ± 0.7 kcal/mol   ΔE = -15.4 ± 2.1 kcal/mol

C[Si](C)(C)C=[N+:1]=[N-:2].[N+](#[CH:3])[O-:4]>>C[Si-](C)(C)=C[n+:1]1[n:2][cH:3]n[o:4]1
formed N1–O4, N2–C3
activation energy 21.4 ± 0.8 kcal/mol   ΔE = -11.1 ± 0.7 kcal/mol

C[Si](C)(C=[N+]=[N-])[CH3:1].[N+](#[CH:2])[O-:3]>>C[Si](C)(C=[N+]=[N-])[CH2:1]/[CH:2]=N\[OH:3]
broken C1–H4; formed C1–C2, H4–O3
activation energy 41.0 ± 0.7 kcal/mol   ΔE = -34.2 ± 0.7 kcal/mol

C#[N+:3][O-:4].C[Si:2](C)(C)[CH:1]=[N+]=[N-]>>[CH][N:3]([CH:1]=[N+]=[N-])[O:4][Si:2](C)(C)C
broken C1–Si2; formed C1–N3, Si2–O4
activation energy 44.6 ± 0.8 kcal/mol   ΔE = +2.5 ± 0.7 kcal/mol

[N+](=[CH2:1])=[N-:2].c1c[cH:3][cH:4]o1>>C1=C[C@@H:3]2[N:2]=N[CH2:1][C@@H:4]2O1
formed C1–C4, N2–C3
activation energy 21.0 ± 0.6 kcal/mol   ΔE = -21.8 ± 0.6 kcal/mol

[N+](=[CH2:3])=[N-:4].c1c[cH:1][cH:2]o1>>C1=C[C@H:1]2[C@@H:2](O1)[N:4]=N[CH2:3]2
formed C1–C3, C2–N4
activation energy 24.0 ± 0.6 kcal/mol   ΔE = -21.5 ± 0.6 kcal/mol

C=[N+:1]=[N-:2].c1c[cH:4]o[cH:3]1>>C=[N+:1]1[N-:2][C@H:4]2C=C[C@@H:3]1O2
formed N1–C3, N2–C4
activation energy 32.5 ± 0.6 kcal/mol   ΔE = +17.1 ± 0.6 kcal/mol

[N-]=[N+]=[CH2:3].c1c[cH:2]o[cH:1]1>>[N-]=[N+]=[CH:3][CH:2]1C=C[CH2:1]O1
broken C3–H4; formed C1–H4, C2–C3
activation energy 47.5 ± 0.6 kcal/mol   ΔE = -3.7 ± 0.6 kcal/mol

[N+](=[CH2:3])=[N-:4].c1c[cH:1][cH:2]o1>>C1=C[CH2:1][CH:2]([N-:4][N+]#[CH:3])O1
broken C3–H5; formed C1–H5, C2–N4
activation energy 47.6 ± 0.6 kcal/mol   ΔE = +18.8 ± 0.6 kcal/mol

N[NH2:3].[N-]=[N+:2]=[CH:1]B(O)O>>N#[N:2].N[NH2+:3][CH:1]=[B-](O)O
broken C1–N2; formed C1–N3
activation energy 35.4 ± 0.6 kcal/mol   ΔE = -18.1 ± 0.6 kcal/mol

NN.OB(O)[CH:1]=[N+]=[N-:2]>>NN.O[B-](O)=[C:1]=[N+]=[NH:2]
broken C1–H3; formed N2–H3
activation energy 46.8 ± 0.6 kcal/mol   ΔE = +23.4 ± 0.6 kcal/mol

C#C[CH:1]=[N+:2]=[N-].N[NH2:3]>>C#C[CH-:1][NH2+:3]N.N#[N:2]
broken C1–N2; formed C1–N3
activation energy 24.8 ± 0.5 kcal/mol   ΔE = -19.8 ± 0.5 kcal/mol

C#CC=[N+]=[N-:1].N[NH2:2]>>C#C/C=N/[NH:1][NH:2]N
broken N2–H3; formed N1–N2, N1–H3
activation energy 43.8 ± 2.1 kcal/mol   ΔE = -2.6 ± 0.5 kcal/mol

C#C[CH:1]=[N+:2]=[N-].N[NH2:3]>>C#C[CH2:1][N+:2](=[N-])[NH:3]N
broken N3–H4; formed C1–H4, N2–N3
activation energy 52.0 ± 0.5 kcal/mol   ΔE = +13.2 ± 0.5 kcal/mol